[4+2] cycloaddition: 6 computed examples (electronic energies, gas phase; relative to separate molecules; ±3 kJ/mol)

(barrier, reaction energy; kJ/mol)
C#CC(=C)CS.N[C@@H]1[C@@H]2C=N[C@H]12 → N[C@@H]1[C@H]2[C@@H]1N1C=C=C(CS)C[C@H]21: 93, -107
C=C(F)C#CC.CC1(Br)C=NC1 → CC1=C=C(F)CN2C[C@@](C)(Br)[C@H]12: 146, -57
C#CC#CC.COCC(O)=S → COCC1(O)C=C=C=C(C)S1: 125, 9
C#CC#CC.COCC(O)=S → COCC1(O)SC=C=C=C1C: 137, 16
C=C(F)C#CC.CC1(Br)C=NC1 → CC1=C=C(F)CN2C[C@@](C)(Br)[C@@H]12: 111, -61
C#CC(Br)=C=C.O/C=C/NO → C=C1C(Br)=C=C[C@@H](O)[C@@H]1NO: 114, -157